Calculated reaction path (gas phase, no zero-point energy; ±2 kJ/mol)

C=C=NP(C)CO → C=PCO.CC#N

Reactant (Å):
C 1.472 -0.181 2.600
C 0.559 0.183 1.728
N -0.320 0.524 0.956
P -0.081 1.012 -0.700
C 1.111 -0.251 -1.278
C -1.651 0.236 -1.287
O -2.766 0.834 -0.662
H 1.718 -1.223 2.723
H 1.965 0.565 3.202
H 1.254 -0.134 -2.352
H 2.071 -0.089 -0.791
H 0.766 -1.263 -1.065
H -1.620 -0.846 -1.111
H -1.749 0.408 -2.358
H -2.631 0.759 0.287

Transition state (Å), 143 kJ/mol above it:
C 1.471 -0.350 1.620
C 0.340 0.449 1.678
N -0.528 1.123 1.241
P -0.200 1.146 -0.961
C 1.120 0.038 -1.100
C -1.642 -0.018 -1.037
O -2.805 0.538 -0.467
H 1.326 -1.397 1.853
H 2.383 0.083 2.012
H 2.040 0.453 -1.494
H 1.471 -0.227 0.223
H 0.916 -0.981 -1.423
H -1.368 -0.972 -0.570
H -1.861 -0.208 -2.088
H -2.565 0.855 0.410

Product (Å), at +15 kJ/mol:
C 1.620 -0.119 2.053
C 0.190 0.123 1.927
N -0.941 0.320 1.808
P -0.048 1.043 -1.604
C 0.967 -0.267 -1.751
C -1.713 0.222 -1.422
O -2.566 0.933 -0.555
H 1.790 -1.112 2.461
H 2.063 0.622 2.711
H 2.024 -0.106 -1.921
H 2.077 -0.050 1.069
H 0.640 -1.300 -1.708
H -1.582 -0.821 -1.115
H -2.187 0.227 -2.402
H -2.236 0.816 0.342

Changing bonds at start, saddle and product (Å; atoms numbered as listed): N3–P4 1.74, 2.23, 3.60; C5–H11 1.09, 1.39, 3.04; C1–H11 3.44, 1.40, 1.09


Cc1cocc1CC=O → C=C1C2=COC1OCC2

Reactant (Å):
C 1.422 -0.815 -1.105
C 0.977 0.353 -0.294
C 1.733 1.377 0.169
O 0.982 2.267 0.876
C -0.287 1.791 0.856
C -0.361 0.631 0.161
C -1.577 -0.194 -0.073
C -1.577 -1.533 0.627
O -0.662 -1.973 1.275
H 1.254 -1.746 -0.567
H 2.481 -0.743 -1.340
H 0.875 -0.870 -2.048
H 2.781 1.602 0.092
H -1.023 2.379 1.374
H -1.724 -0.404 -1.138
H -2.479 0.336 0.246
H -2.506 -2.117 0.499

Transition state (Å), 370 kJ/mol above it:
C 1.282 -0.357 -1.579
C 0.863 0.445 -0.567
C 1.574 0.869 0.573
O 0.908 1.803 1.240
C -0.401 1.726 0.774
C -0.509 0.887 -0.274
C -1.528 -0.203 -0.305
C -0.706 -1.304 0.489
O 0.074 -0.763 1.470
H -0.069 -1.795 -0.284
H 2.300 -0.714 -1.629
H 0.608 -0.621 -2.381
H 2.611 0.741 0.838
H -1.129 2.208 1.402
H -1.796 -0.564 -1.296
H -2.431 0.081 0.234
H -1.341 -2.094 0.907

Product (Å), at +244 kJ/mol:
C 1.398 0.077 -1.814
C 0.778 0.394 -0.685
C 1.228 0.353 0.724
O 0.783 1.678 1.177
C -0.485 1.691 0.647
C -0.626 0.848 -0.407
C -1.525 -0.341 -0.203
C -0.579 -1.295 0.611
O 0.452 -0.629 1.388
H -0.095 -1.985 -0.079
H 2.427 -0.255 -1.809
H 0.895 0.158 -2.767
H 2.275 0.250 0.989
H -1.241 2.196 1.229
H -1.833 -0.851 -1.115
H -2.410 -0.077 0.376
H -1.134 -1.869 1.349

Changing bonds at start, saddle and product (Å; atoms numbered as listed): C1–H10 1.09, 2.36, 3.08; C3–O9 4.26, 2.39, 1.42; C8–H10 3.08, 1.12, 1.09


N=C(Br)[C@]1(O)CC[C@@H]1O → N/C(Br)=C(/O)CCC=O

Reactant (Å):
N -0.798 0.995 -1.884
C -0.883 -0.137 -1.351
Br -1.353 -1.728 -2.352
C -0.485 -0.394 0.077
O -1.129 -1.483 0.676
C -0.559 0.809 1.035
C 0.887 0.518 1.496
C 1.080 -0.424 0.288
O 1.853 0.087 -0.763
H -1.018 0.996 -2.875
H -0.974 -2.267 0.138
H -1.349 0.716 1.774
H -0.657 1.746 0.496
H 1.574 1.360 1.512
H 0.935 -0.007 2.447
H 1.455 -1.423 0.499
H 1.453 0.906 -1.071

Transition state (Å), 90 kJ/mol above it:
N -0.324 0.805 -1.871
C -0.863 -0.220 -1.257
Br -1.484 -1.743 -2.257
C -0.708 -0.390 0.128
O -1.154 -1.509 0.780
C -0.572 0.796 1.067
C 0.867 0.520 1.501
C 1.268 -0.240 0.235
O 1.771 0.426 -0.758
H -0.369 0.749 -2.881
H -1.226 -2.234 0.150
H -1.327 0.777 1.849
H -0.648 1.718 0.496
H 1.491 1.395 1.671
H 0.905 -0.137 2.367
H 1.557 -1.289 0.319
H 0.850 0.841 -1.398

Product (Å), at -49 kJ/mol:
N -0.565 0.837 -2.026
C -1.085 -0.221 -1.292
Br -1.875 -1.706 -2.248
C -0.986 -0.338 0.038
O -1.386 -1.426 0.747
C -0.366 0.707 0.905
C 0.922 0.209 1.552
C 2.055 -0.024 0.593
O 2.026 0.226 -0.589
H -1.122 1.081 -2.829
H -1.745 -2.076 0.130
H -1.074 0.963 1.693
H -0.175 1.591 0.304
H 1.284 0.922 2.298
H 0.752 -0.726 2.094
H 2.968 -0.449 1.044
H 0.406 0.699 -2.275

Changing bonds at start, saddle and product (Å; atoms numbered as listed): C4–C8 1.58, 1.98, 3.11; O9–H17 0.96, 1.20, 2.39; N1–H17 2.39, 1.27, 1.01